Calculated relative energies of isomers, kcal/mol (electronic energies, gas phase; best shapes found; machine-learned potential, ±0.6 kcal/mol)

C=C1CC(CC)=C1N  0
C#C/C(N)=C(\C)CC  8
C=C=C(N)C(=C)CC  9
CC1=C(N)C2(CC2)C1  9
C=C1CC2(CC2)C1N  14
CC[C@]12C[C@]1(C)C2=N  19
CCC1=C(N)C(C)=C1  34

CC1(C)CNPOS1  0
CC1(C)SOPC1N  15
CC(C)(C=N)SOP  31
C[C-](C)[S+](C=N)OP  65